Isomers, calculated energies in kcal/mol (electronic energies, gas phase; best shapes found; machine-learned potential)

| isomer | energy |
|---|---|
| Oc1ccco1 | 0.0 |
| O=C(O)C1C=C1 | 26.7 ± 0.3 |
| OC(O)=C1C=C1 | 67.8 ± 0.3 |

| isomer | energy |
|---|---|
| C[C@H]1C[C@@H](O)SCO1 | 0.0 |
| CC(C)OCSC=O | 2.7 ± 0.6 |
| CC(CC=O)OCS | 11.1 ± 0.6 |
| C/C=C/C(O)SCO | 13.1 ± 0.6 |
| CC(CC=S)OCO | 14.9 ± 0.6 |
| C=CCC(O)SCO | 15.1 ± 0.6 |
| CC(/C=C/O)OCS | 19.0 ± 0.6 |

| isomer | energy |
|---|---|
| N#CC(=O)C/C(C=S)=C(/F)Cl | 0.0 |
| O=C1CC2=CSN=C1C2(F)Cl | 45.8 ± 0.8 |
| C#CCC(=O)/C(N=S)=C(/F)Cl | 58.8 ± 2.1 |
| OC1=CC2=CSN=C1C2(F)Cl | 70.3 ± 0.8 |

| isomer | energy |
|---|---|
| C/N=C1\OC=CC1N | 0.0 |
| C/N=C1/CN=CCO1 | 3.5 ± 0.6 |
| C=NC1=CC(N)CO1 | 7.9 ± 0.6 |
| C/N=C1\OC[C@H]2N[C@@H]12 | 11.6 ± 0.6 |
| CNC1=CNC=CO1 | 14.6 ± 0.6 |
| C=C/[NH+]=C/C([O-])=N/C | 20.2 ± 0.6 |
| C/N=C(\OC)C1C=N1 | 42.1 ± 0.6 |

| isomer | energy |
|---|---|
| CSCOc1ccccc1 | 0.0 |
| CSC1OC12C=CCC=C2 | 34.2 ± 0.7 |
| CSCOC1=C=CC=CC1 | 71.2 ± 0.7 |

| isomer | energy |
|---|---|
| C=C=CC=C(C)C | 0.0 |
| C=C(C)CC#CC | 1.5 ± 0.3 |
| C=C(C)C1C=C1C | 20.1 ± 0.3 |